Calculated reaction path (gas phase, electronic energies; ±0.5 kcal/mol)

C/C=C1\C=C[SiH2]C1 → CCC1=CC=[SiH]C1 ([1,5] hydrogen shift)

Reactant (Å):
C -1.78 -1.40 1.44
C -1.24 -0.07 1.02
C -0.19 0.16 0.21
C 0.61 -0.89 -0.43
C 1.57 -0.53 -1.31
Si 1.58 1.32 -1.48
C 0.27 1.56 -0.15
H -1.20 -2.23 1.05
H -1.81 -1.48 2.52
H -2.81 -1.52 1.09
H -1.75 0.79 1.42
H 0.42 -1.93 -0.20
H 2.18 -1.27 -1.81
H 1.16 1.79 -2.82
H 2.87 1.96 -1.17
H -0.57 2.18 -0.47
H 0.71 2.04 0.73

Transition state (Å), 58 kcal/mol above it:
C -1.77 -0.34 1.35
C -0.29 -0.08 1.21
C 0.51 -0.74 0.24
C -0.15 -0.98 -1.04
C 0.07 0.02 -1.93
Si 1.01 1.31 -0.99
C 1.82 -0.06 0.09
H -2.24 0.45 1.93
H -1.95 -1.28 1.87
H -2.26 -0.39 0.38
H 0.21 0.20 2.13
H -0.90 -1.76 -1.16
H -0.46 0.08 -2.87
H -0.14 1.13 0.50
H 1.80 2.20 -1.90
H 2.25 0.27 1.03
H 2.54 -0.59 -0.53

Product (Å), at 22 kcal/mol:
C -1.65 -1.09 1.45
C -0.40 -0.23 1.46
C 0.19 0.05 0.12
C -0.38 -0.25 -1.08
C 0.26 0.23 -2.28
Si 1.52 1.34 -1.78
C 1.47 0.83 0.03
H -1.99 -1.28 2.47
H -1.47 -2.04 0.96
H -2.46 -0.59 0.92
H 0.36 -0.70 2.09
H -1.31 -0.82 -1.13
H -0.14 -0.01 -3.25
H -0.62 0.73 1.95
H 2.78 1.55 -2.52
H 1.56 1.59 0.81
H 2.33 0.15 0.13

Changing bonds at start, saddle and product (Å; atoms numbered as listed): Si6–H14 1.48, 1.89, 4.34; C2–H14 4.89, 1.41, 1.10